Isomers by computed energy, kJ/mol (electronic energies, gas phase; best shapes found; machine-learned potential, ±3 kJ/mol)

| isomer | energy |
|---|---|
| C[C@H]1SCC2=C(CO)C[C@@H]21 | 0 |
| C=C/C=C(\CS)C(=C)CO | 8 |
| C=C/C=C(/CS)C(=C)CO | 16 |
| C=CC1CC(CO)=C1CS | 47 |
| OCC1=C[C@H]2CC[C@@]12CS | 64 |
| OC[C@@]12C[C@H]3[C@@H](C1)[C@]32CS | 92 |